Calculated reactions, lowest barriers found (gas phase, no zero-point energy; products apart; ±0.5 kcal/mol)

reaction, barrier, reaction energy (kcal/mol)
C=C1CNC(N)O1>>C=C(O)CNC=N,27.8,-3.0
C=C1CNC(N)O1>>CC(=O)C/N=C/N,40.8,-9.4
C=C1CNC(N)O1>>CC(=O)CNC=N,46.3,-12.0
C=C1CNC(N)O1>>C=C1CN=CO1.N,55.9,8.6
C=C1CNC(N)O1>>N=CN.O=C1CC1,57.6,34.8